Computed reactions, easiest found (gas phase, electronic energies; from a machine-learned potential, ±0.03 eV)

# C=C(/C=C/P)/C(C)=C(\C)BC
* C=C(BC)/C(C)=C(C)/C=C/P, ΔE -0.02 eV, Ea = 1.53 eV  ([1,5] hydrogen shift)